Calculated barriers for different R in [R]CC(=N)OC (loss of methanol) (gas phase, electronic energies; products apart; closed-shell steps only; lowest routes found; from a machine-learned potential)

R = phenyl: COC(=N)Cc1ccccc1 → CO.N#CCc1ccccc1

| R | barrier (kJ/mol) | reaction energy (kJ/mol) |
|---|---|---|
| aminomethyl | 263 ± 2 | 51 ± 2 |
| hydroxymethyl | 267 ± 2 | 57 ± 2 |
| cyclobutyl | 267 ± 3 | 49 ± 3 |
| ethyl | 268 ± 2 | 50 ± 2 |
| allyl | 268 ± 2 | 52 ± 2 |
| carboxymethyl | 268 ± 3 | 54 ± 3 |
| 2-hydroxyethyl | 269 ± 2 | 48 ± 2 |
| 2-oxopropyl | 269 ± 3 | 53 ± 3 |
| isopropyl | 270 ± 2 | 49 ± 2 |
| acetyl | 271 ± 2 | 59 ± 2 |
| fluoromethyl | 273 ± 2 | 56 ± 2 |
| oxiranyl | 273 ± 2 | 58 ± 2 |
| silyl | 273 ± 2 | 52 ± 2 |
| cyclopropyl | 273 ± 2 | 55 ± 2 |
| dimethylphosphino | 273 ± 2 | 49 ± 2 |
| cyanomethyl | 275 ± 2 | 61 ± 2 |
| 2-furyl | 275 ± 3 | 62 ± 3 |
| vinyl | 276 ± 2 | 56 ± 2 |
| 4-methoxyphenyl | 277 ± 4 | 61 ± 4 |
| 4-pyridyl | 277 ± 3 | 61 ± 3 |
| acetamido | 278 ± 3 | 69 ± 3 |
| difluoromethyl | 278 ± 2 | 63 ± 2 |
| phenyl | 278 ± 3 | 60 ± 3 |
| 4-methylphenyl | 279 ± 4 | 60 ± 4 |
| 4-(trifluoromethyl)phenyl | 279 ± 4 | 62 ± 4 |
| 4-fluorophenyl | 279 ± 4 | 61 ± 4 |
| 4-aminophenyl | 279 ± 4 | 60 ± 4 |
| dimethylamino | 279 ± 2 | 59 ± 2 |
| methoxycarbonyl | 280 ± 3 | 67 ± 3 |
| methylthio | 280 ± 2 | 64 ± 2 |
| carboxy | 280 ± 2 | 69 ± 2 |
| 4-cyanophenyl | 281 ± 4 | 63 ± 4 |
| cyano | 282 ± 2 | 73 ± 2 |
| methoxy | 282 ± 2 | 68 ± 2 |
| dihydroxyboryl | 284 ± 2 | 46 ± 2 |
| amino | 284 ± 2 | 62 ± 2 |
| chloro | 286 ± 2 | 76 ± 2 |
| fluoro | 292 ± 2 | 79 ± 2 |